Computed barriers for different R in [R]CC(=O)OC(C)CC=O (gas phase, no zero-point energy; lowest routes found)

R = trifluoromethoxy: CC(CC=O)OC(=O)COC(F)(F)F → C/C=C/C=O.O=C(O)COC(F)(F)F

barrier, kJ/mol
CC(CC=O)OC(=O)CO → C/C=C/C=O.O=C(O)CO: 181 ± 2
CC(=O)OC(C)CC=O → C/C=C\C=O.CC(=O)O: 182 ± 2
CC(CC=O)OC(=O)COC(F)(F)F → C/C=C/C=O.O=C(O)COC(F)(F)F: 187 ± 4
CC(CC=O)OC(=O)CBr → C/C=C\C=O.O=C(O)CBr: 190 ± 3
CC(=O)CC(=O)OC(C)CC=O → C/C=C\C=O.CC(=O)CC(=O)O: 196 ± 2